Calculated relative energies of isomers, kcal/mol (gas phase, no zero-point energy; best shapes found; machine-learned potential, ±0.6 kcal/mol)

NC(=O)C(N)=C=O  0.0
Nc1c[nH]oc1=O  26.3
Nc1co[nH]c1=O  31.0
N[C@]12N[C@H]1OC2=O  39.6
NC(=C=O)C1NO1  74.7
NC#CONC=O  91.9

C[NH+]1N=C([S-])O[SiH2]1  0.0
C=N/N=C(\S)O[SiH3]  2.3
C=[NH+]/N=C(\[S-])O[SiH3]  6.2
C/N=N\C(=S)O[SiH3]  15.9
CN1N=C(O[SiH3])S1  21.4

C#CCCOC(=O)OCON=O  0.0
C#CCCOC(=O)OC[N+](=O)[O-]  2.3
C#CCCOC(=O)O/C=[N+](\[O-])O  20.5

CP(C)COC1=CC(=O)OC1  0.0
C#CCOC(=O)OCP(C)C  30.3
C=C=COC(=O)OCP(C)C  30.3
CP(C)COC(=O)OC1=CC1  51.1
CP(C)COC1OC=C=CO1  75.8
CP(C)COC12OC=C1CO2  90.6

C[C@]1(Cl)C[C@@H](N)[C@H](Cl)S1  0.0
C/C(Cl)=C\[C@@H](N)[C@@H](S)Cl  18.9
C=C(Cl)C[C@@H](N)[C@@H](S)Cl  21.3
C[C@]1(Cl)C[C@@H]([NH3+])[C-](Cl)S1  53.7

C/C=N/C1=NCC1Cl  0.0
C=NC(=C/Cl)/N=C/C  0.5
C=NC1=N[C@H](C)[C@@H]1Cl  3.0
C=N/C(CCl)=N\[C]C  27.4